Substituent effects on [R]NC(=S)NC=O ([1,3] hydrogen shift), calculated (electronic energies, gas phase; lowest routes found; ±0.03 eV)

R = 4-pyridyl: O=CNC(=S)Nc1ccncc1 → O=C/N=C(/S)Nc1ccncc1

barrier, reaction energy (eV)
methylsulfonyl: 1.56, 0.60
methoxycarbonyl: 1.43, 0.41
4-pyridyl: 1.51, 0.71
H: 1.58, 0.66
vinyl: 1.65, 0.83
chloromethyl: 1.59, 0.70